Isomers, calculated energies in kcal/mol (gas phase, electronic energies; best shapes found; from a machine-learned potential, ±0.6 kcal/mol)

| isomer | energy |
|---|---|
| C/N=C1/C=CCC=N1 | 0.0 |
| C#C/C(=N\C=C)NC | 35.0 |
| CNC1=C=CCC=N1 | 43.7 |
| CNC1=NCCC#C1 | 54.0 |
| CNC1=NC2CC=C12 | 67.7 |

| isomer | energy |
|---|---|
| CCC1CNN=C1C | 0.0 |
| C=C1NNCC1CC | 14.2 |
| C=NN/C(C)=C/CC | 22.9 |
| CC[C@H]1CN2N[C@@]12C | 36.2 |

| isomer | energy |
|---|---|
| N[C@@]1(CF)OC(=O)[C@@H]1S | 0.0 |
| N[C@](O)(CF)[C@H]1SC1=O | 12.3 |
| NC(O)(CF)C(S)=C=O | 14.9 |
| NC(O)(CF)C(=O)C=S | 17.1 |
| NC(O)(CF)C(=S)C=O | 17.4 |

| isomer | energy |
|---|---|
| FC1(CBr)NN1 | 0.0 |
| FC1(NBr)CN1 | 6.3 |
| N=C(CBr)NF | 12.6 |
| [NH-]/[NH+]=C(/F)CBr | 15.1 |